Partners for CN(C)/C=C/C(N)=O: lowest computed barriers found (gas phase, electronic energies; relative to separate molecules; closed-shell steps only; from a machine-learned potential, ±0.03 eV)

| partner | products | barrier (eV) | reaction energy (eV) |
|---|---|---|---|
| hydrogen bromide | CN(C)C(Br)CC(N)=O | 0.00 | -0.79 |
| formonitrile oxide | CN(C)[C@H]1ON=C[C@@H]1C(N)=O | 0.43 | -1.77 |
| hydrogen chloride | CN(C)C(Cl)CC(N)=O | 0.55 | -0.65 |
| phosphaethene | CN(C)C1C=C(N)OPC1 | 0.65 | -0.88 |
| cyclopentadiene | CN(C)[C@H]1[C@H](C(N)=O)[C@H]2C=C[C@@H]1C2 | 1.08 | -0.82 |
| silane | CN(C)C/C=C(/N)O[SiH3] | 1.27 | -0.84 |
| hydroxylamine | CN(C)/C=C/C(N)(O)ON | 1.60 | +0.24 |
| trimethylphosphine | CN(C)C(/C=C(/N)O)CP(C)C | 2.36 | +0.26 |
| N,N-dimethylvinylamine | CN(C)/C=C/C(=N)OCCN(C)C | 2.68 | +0.16 |
| ammonia | CN(C)CC(N)C(N)=O | 3.50 | -0.36 |